Calculated reaction energies (electronic energies, gas phase; products apart; closed-shell steps only; from a machine-learned potential, ±0.5 kcal/mol)

CS(=O)(=O)C1CCO1

| product | reaction energy (kcal/mol) | kind |
|---|---|---|
| C=C.CS(=O)(=O)C=O | 15 | retro-[2+2] cycloaddition |
| C=S(=O)(O)C1CCO1 | 46 | [1,3] hydrogen shift |
| C=CS(C)(=O)=O.C=O | 14 | retro-[2+2] cycloaddition |
| CS(=O)(O)=C1CCO1 | 59 | [1,3] hydrogen shift |
| CS12(=O)OCCC1O2 | 53 |  |

ClCC1CCO1

| product | reaction energy (kcal/mol) | kind |
|---|---|---|
| ClC1CCOC1 | -17 |  |
| C=C.O=CCCl | 10 | retro-[2+2] cycloaddition |
| OCC/C=C/Cl | -8 |  |
| C=CCCl.C=O | 13 | retro-[2+2] cycloaddition |
| C=C1CCO1.Cl | 14 | loss of hydrogen chloride |
| OCC/C=C\Cl | -8 |  |
| ClC1CCCO1 | -22 |  |
| OC/C=C/CCl | -7 |  |

CC(C)(C)C1CCO1

| product | reaction energy (kcal/mol) | kind |
|---|---|---|
| C=C.CC(C)(C)C=O | 7 | retro-[2+2] cycloaddition |
| C=CC(C)(C)C.C=O | 13 | retro-[2+2] cycloaddition |
| CC(C)(C)/C=C/CO | -7 |  |
| CC(C)(C)C1[CH-]C[OH+]1 | 92 | hydrogen shift |

c1csc(C2CCO2)c1

| product | reaction energy (kcal/mol) | kind |
|---|---|---|
| C=Cc1cccs1.C=O | 8 | retro-[2+2] cycloaddition |
| C=C.O=Cc1cccs1 | 3 | retro-[2+2] cycloaddition |
| C1=CC2CCOC=C1S2 | 34 | [1,5] shift of a group |
| OC/C=C/c1cccs1 | -12 |  |

C1C[C@H]([C@@H]2CO2)O1

| product | reaction energy (kcal/mol) | kind |
|---|---|---|
| O=CCC1CCO1 | -23 |  |
| C=CC1CO1.C=O | 11 | retro-[2+2] cycloaddition |
| CC(=O)C1CCO1 | -27 |  |

C=CC1CCO1

| product | reaction energy (kcal/mol) | kind |
|---|---|---|
| C=CC=C.C=O | 7 | retro-[2+2] cycloaddition |
| C=C.C=CC=O | 4 | retro-[2+2] cycloaddition |
| C=C/C=C/CO | -13 |  |

CP(C)C1CCO1

| product | reaction energy (kcal/mol) | kind |
|---|---|---|
| C=CP(C)C.C=O | 11 | retro-[2+2] cycloaddition |
| CP1(C)=CCCO1 | -9 | [1,2] shift of a group |
| C=C.CP(C)C=O | 8 | retro-[2+2] cycloaddition |
| CP(C)/C=C/CO | -10 |  |
| C=CC(O)P(C)C | -8 |  |

CC1CCO1

| product | reaction energy (kcal/mol) | kind |
|---|---|---|
| C=CCCO | -7 |  |
| C=CC.C=O | 12 | retro-[2+2] cycloaddition |
| C=C.CC=O | 6 | retro-[2+2] cycloaddition |
| C/C=C/CO | -8 |  |